COc1ccc(CC#N)cc1 with 10 partners: lowest calculated barriers found (gas phase, electronic energies; relative to separate molecules; closed-shell steps only; ±0.9 kcal/mol)

barrier and reaction energy in kcal/mol
formic acid → COc1ccc(CC(=N)OC=O)cc1   21.9   -1.4
hydrogen fluoride → COc1ccc(CC(=N)F)cc1   45.5   -4.2
methylamine → CNC(=N)Cc1ccc(OC)cc1   50.3   -15.6
methyl vinyl ether → CO[C@@H]1C[C@]2(CC#N)C=C[C@@]1(OC)C=C2   38.5   5.8
phosphaethene → COC1=C[C@@H]2CP[C@H]1C=C2CC#N   17.2   -10.8
furan → CO[C@]12C=C[C@](CC#N)(C=C1)[C@@H]1OC=C[C@@H]12   41.0   15.1
ammonia → COc1ccc(CC(=N)N)cc1   55.5   -10.7
hydroxylamine → COc1ccc(CC(=N)NO)cc1   53.2   -13.4
hydrogen chloride → COc1ccc(CC(=N)Cl)cc1   34.4   -4.9
hydrogen cyanide → COc1ccc(C=C=NC=N)cc1   44.6   15.2